[4+2] cycloaddition, calculated (electronic energies, gas phase; relative to the pair in contact; machine-learned potential, ±0.04 eV)

(barrier, reaction energy; eV)
C=C/C=C\CCl.O=P([O-])(O)O → [O-]P1(O)(O)CC=CC(CCl)O1: 2.22, 1.70
C=[NH2+].CC#C/C=C/CCl → CC1=C=CC(CCl)C[NH2+]1: 0.52, -0.34
C=[NH2+].COc1ccc(/C=C/CCl)cc1 → COC1=C[C@H]2C[NH2+][C@@H](CCl)C=C2C=C1: 0.68, -0.29
C=[NH2+].ClC/C=C/c1ccncc1 → ClC[C@H]1C=C2C=CN=C[C@H]2C[NH2+]1: 0.79, -0.13
CC#[O+].N#C/C=C\CCl → CC1=[O+]C(CCl)C=C=N1: 1.78, 1.64
C=[NH2+].COc1ccc(/C=C/CCl)cc1 → CO[C@@]12C=C[C@@](/C=C/CCl)(C=C1)[NH2+]C2: 1.13, 0.75
CC#[O+].ClC/C=C/c1ccncc1 → CC1=[O+][C@H]2C=C(/C=C/CCl)[C@@H]1C=N2: 0.43, 0.27
C=[NH2+].Cc1ccc(/C=C/CCl)cc1 → CC1=C[C@H]2C[NH2+][C@@H](CCl)C=C2C=C1: 0.69, -0.26
C=[O+]C.N#Cc1ccc(/C=C/CCl)cc1 → C[O+]1C[C@H]2C=C(/C=C/CCl)[C@@H]1C=C2C#N: 0.76, 0.59